Isomers, calculated energies in kcal/mol (gas phase, no zero-point energy; best shapes found; from a machine-learned potential, ±0.5 kcal/mol)

isomer,energy
CN(CCl)[N+](=O)[O-],0.0
C/N=[N+](\[O-])OCCl,13.4
CO/[N+]([O-])=N/CCl,15.8

isomer,energy
CC(C)(N)C(=O)F,0.0
CC(N)CC(=O)F,0.4
C[C@@]1(N)O[C@]1(C)F,23.8
C[C@]1(N)C[C@@]1(O)F,34.4